Calculated reactions, lowest barriers found (gas phase, no zero-point energy; products apart; closed-shell steps only)

reaction, barrier, reaction energy (kJ/mol)
CC(=O)/N=C1/CC1O>>C=C1N=C(C)OC1O,84 ± 2,-141 ± 2
CC(=O)/N=C1/CC1O>>C/C(O)=N/C1=C(O)C1,197 ± 2,67 ± 2
CC(=O)/N=C1/CC1O>>CC(=O)N[C]CC=O,199 ± 9,15 ± 2
CC(=O)/N=C1/CC1O>>CC(=O)N=C1C=C1.O,246 ± 2,82 ± 2
CC1=C[C@@H]2O[C@@H]2C1=O>>CC(=C=O)/C=C\C=O,161 ± 8,-11 ± 1
CC1=C[C@@H]2O[C@@H]2C1=O>>Cc1cccoc1=O,202 ± 8,-150 ± 1
CC1=C[C@@H]2O[C@@H]2C1=O>>CC1=CC(=O)CC1=O,220 ± 9,-148 ± 1
CC1=C[C@@H]2O[C@@H]2C1=O>>CC1=CC2OC2=C1O,344 ± 1,231 ± 1
COC(C)C(N)=C=C(C)O>>COC(C)/C(N)=C\C(C)=O,155 ± 3,-127 ± 3
COC(C)C(N)=C=C(C)O>>C/C=C(N)\C=C(\C)O.C=O,186 ± 3,-33 ± 3
COC(C)C(N)=C=C(C)O>>C/C=C(N)\C=C(/C)O.C=O,200 ± 3,-10 ± 3
COC(C)C(N)=C=C(C)O>>CC#C/C(N)=C(\C)OC.O,262 ± 3,52 ± 3
COC(C)C(N)=C=C(C)O>>C=C=C=C(N)C(C)OC.O,314 ± 3,99 ± 3
COC(C)C(N)=C=C(C)O>>C.COC(C)C(N)=C=C=O,378 ± 3,5 ± 3
COC(C)C(N)=C=C(C)O>>C.COC(C)C(=N)C#CO,380 ± 3,126 ± 3
NCC(=O)NCc1cccs1>>NC/C(O)=N/Cc1cccs1,315 ± 3,74 ± 3
NCC(=O)NCc1cccs1>>C=NC(=O)CN.c1ccsc1,349 ± 3,148 ± 3
NCC(=O)NCc1cccs1>>CN.O=C=NCc1cccs1,374 ± 3,95 ± 3